Easiest reactions found, calculated (gas phase, no zero-point energy; products apart; ±0.6 kcal/mol)

**OC1=CCCNC1O**
* NCC/C=C(/O)C=O, activation energy 38 kcal/mol, ΔE +6 kcal/mol
* O.OC1=CCCN=C1, activation energy 54 kcal/mol, ΔE +12 kcal/mol
* O[C@]12CCCN[C@H]1O2, activation energy 68 kcal/mol, ΔE +8 kcal/mol
* OC1=C[CH-]C[NH2+]C1O, activation energy 73 kcal/mol, ΔE +54 kcal/mol
* O/C=N\CC/C=C/O, activation energy 92 kcal/mol, ΔE +14 kcal/mol

* * *

**O=C=NSC(O)Cl**
* Cl.O=C=NSC=O, activation energy 30 kcal/mol, ΔE +1 kcal/mol
* O=C=NS.O=CCl, activation energy 50 kcal/mol, ΔE +11 kcal/mol
* OC1=NSC(Cl)O1, activation energy 53 kcal/mol, ΔE -1 kcal/mol
* N#CO.OC(=S)Cl, activation energy 60 kcal/mol, ΔE +18 kcal/mol